Lowest calculated barriers found (gas phase, electronic energies; relative to separate molecules; closed-shell steps only; ±0.8 kcal/mol)

C1=NN2CN12.FC1=NC(F)C1
  FC1=NC(F)(N2CN3CN32)C1   Ea = 40.8 kcal/mol, reaction energy -22.5 kcal/mol  (addition)